Calculated start, saddle point and product (gas phase, no zero-point energy; ±3 kJ/mol)

CC#CC(C)(Cl)C(C)C → C=C(C#CC)C(C)C.Cl (loss of hydrogen chloride)

Start (Å)
C 0.344 -3.442 0.545
C 0.481 -1.990 0.516
C 0.597 -0.789 0.510
C 0.740 0.662 0.451
C 1.956 1.049 -0.383
Cl 1.082 1.256 2.143
C -0.551 1.351 -0.036
C -0.838 1.003 -1.496
C -1.760 1.005 0.824
H 0.515 -3.819 1.552
H -0.655 -3.742 0.235
H 1.064 -3.912 -0.122
H 2.860 0.665 0.080
H 2.024 2.134 -0.453
H 1.872 0.626 -1.382
H -0.356 2.423 0.040
H -0.058 1.352 -2.169
H -0.942 -0.076 -1.617
H -1.775 1.468 -1.801
H -1.975 -0.063 0.767
H -1.601 1.269 1.866
H -2.633 1.545 0.460

Saddle point (Å), 194 kJ/mol above the start
C 0.253 -3.528 0.622
C 0.399 -2.117 0.318
C 0.530 -0.930 0.105
C 0.685 0.435 -0.150
C 1.975 0.961 -0.460
Cl 1.492 1.236 2.474
C -0.513 1.322 -0.157
C -1.059 1.281 -1.599
C -1.582 0.934 0.850
H 0.454 -3.680 1.681
H -0.760 -3.866 0.413
H 0.958 -4.126 0.048
H 2.193 1.210 0.672
H 1.963 1.912 -0.982
H 2.713 0.246 -0.800
H -0.149 2.329 0.053
H -0.309 1.583 -2.328
H -1.405 0.278 -1.847
H -1.905 1.962 -1.667
H -1.966 -0.065 0.643
H -1.165 0.959 1.855
H -2.411 1.637 0.784

Product (Å), 49 kJ/mol from the start
C 0.117 -3.555 0.084
C 0.355 -2.120 -0.034
C 0.570 -0.936 -0.136
C 0.768 0.478 -0.261
C 2.006 0.995 -0.320
Cl 1.921 1.363 3.245
C -0.474 1.339 -0.344
C -1.254 1.021 -1.617
C -1.358 1.162 0.888
H 0.278 -3.888 1.107
H -0.905 -3.800 -0.199
H 0.793 -4.109 -0.564
H 1.793 1.060 2.002
H 2.149 2.061 -0.425
H 2.882 0.363 -0.282
H -0.134 2.376 -0.390
H -0.639 1.165 -2.504
H -1.594 -0.015 -1.605
H -2.129 1.666 -1.693
H -1.689 0.127 0.972
H -0.828 1.426 1.802
H -2.241 1.795 0.808

Changing bonds at start, saddle and product (Å; atoms numbered as listed): C4–Cl6 1.82, 2.86, 3.80; C5–H13 1.09, 1.18, 2.33; Cl6–H13 2.79, 1.93, 1.29